Isomers by computed energy, kcal/mol (gas phase, electronic energies; best shapes found; from a machine-learned potential)

N=C(CO)C(F)S < N[C@@]1(CO)S[C@H]1F < N/C(CO)=C(/F)S < N[C@@]1(S)CO[C@@H]1F < N[C@@]1([C@H](F)S)CO1
0.0, 0.4 ± 0.5, 3.5 ± 0.5, 8.3 ± 0.5, 12.0 ± 0.5

---

C/[O+]=C/OCC(C)=O < C/[O+]=C/OC(C)C=O < C/[O+]=C/O/C=C(\C)O
0.0, 4.9 ± 0.3, 11.7 ± 0.4

---

C=C1CSC(C(=O)OC)C1 < C=C(C)/C=C(\S)C(=O)OC < C=C(C)/C=C(/S)C(=O)OC < C=C(C)CC(=S)C(=O)OC < C=C1CC(=S)C(O)(OC)C1 < COC1=C2CC(C)(CS2)O1
0.0, 10.1 ± 0.7, 15.5 ± 0.7, 15.7 ± 0.7, 21.2 ± 0.7, 51.7 ± 0.8

---

CC(N)C(=N)C=N < CC(N)C(N)=C=N < CC(N)C(=N)[C]N < C[C@@H]1N[C@@]1(N)[C]N
0.0, 17.3 ± 0.5, 33.4 ± 0.5, 45.5 ± 0.5

---

N/C(S)=C\CCNO < N/C(S)=C\CC[NH2+][O-] < [NH3+]/C([S-])=C\CCNO
0.0, 13.2 ± 0.6, 21.2 ± 0.6

---

CC(C=O)N=C=CBr < C=CC(O)N=C=CBr < CC(C=O)NC#CBr < C[C@@H]1[C@@H](O)N1C#CBr < C/C=[N+](/C#CBr)[CH-]O
0.0, 8.4 ± 0.6, 16.1 ± 0.6, 34.5 ± 0.6, 69.6 ± 0.6

---

F/N=C(/CC1=CN=CC1)NF < F/N=C1\CC2=CNC(C2)N1F < FN[C@@]12C[C@@]13C=N[C@H](C3)N2F
0.0, 28.9 ± 0.8, 56.0 ± 0.8

---

F[C@@H]1S[C@H]2CC[C@@H]1O2 < O[C@H]1CC=CS[C@H]1F < F[C@@H]1S[C@@H]2CO[C@H]1C2 < O[C@@H]1CC=C[C@H](F)S1 < F[C@H](S)[C@@H]1CC=CO1
0.0, 3.5 ± 0.6, 5.6 ± 0.6, 6.7 ± 0.6, 14.5 ± 0.6

---

C/C(=C/C(=S)CO)CO < C[C@H]1CO[C@]2(S)CO[C@H]12 < C[C@@H](CO)[C@H]1OCC1=S < C[C@@H](CO)[C@H]1O[C@H]2S[C@@H]12 < C[C@@H](CO)[C@@H]1S[C@]12CO2
0.0, 5.5 ± 0.7, 14.0 ± 0.6, 18.9 ± 0.6, 24.2 ± 0.6

---

C=C/N=C(\C)C(C)(N)O < C[C@@](N)(O)[C@]1(C)CC=N1 < C[C@@]12C[C@@H](N1)O[C@@]2(C)N < C[C@]1(O)N[C@H]2C[C@]1(C)N2
0.0, 4.4 ± 0.6, 6.7 ± 0.6, 7.0 ± 0.6